Calculated start, saddle point and product (gas phase, no zero-point energy; machine-learned potential, ±0.4 kcal/mol)

C/C=C1\OC=COC1=O → C/C=C1\OC[C]OC1=O ([1,2] hydrogen shift)

15
reactant, positions in Å
C 1.88 0.07 1.67
C 0.99 0.84 0.77
C 0.05 0.30 -0.02
O -0.13 -1.06 -0.02
C -1.09 -1.55 -0.85
C -1.85 -0.78 -1.62
O -1.73 0.59 -1.66
C -0.79 1.18 -0.88
O -0.67 2.37 -0.91
H 1.77 0.40 2.70
H 1.67 -1.00 1.62
H 2.93 0.23 1.40
H 1.07 1.92 0.73
H -1.18 -2.62 -0.82
H -2.61 -1.16 -2.28

15
transition state, 67.0 kcal/mol above the reactant
C 2.00 0.02 1.41
C 1.00 0.83 0.66
C -0.03 0.33 -0.01
O -0.23 -1.04 -0.05
C -1.32 -1.46 -0.75
C -2.30 -0.68 -1.37
O -2.02 0.67 -1.43
C -0.97 1.23 -0.73
O -0.86 2.42 -0.74
H 1.99 0.29 2.46
H 1.81 -1.04 1.31
H 3.01 0.23 1.04
H 1.09 1.91 0.65
H -1.52 -2.51 -0.59
H -1.35 -1.44 -2.03

15
product, 54.4 kcal/mol relative to the reactant
C 2.09 -0.02 1.17
C 1.05 0.83 0.53
C -0.11 0.36 0.06
O -0.47 -0.95 0.21
C -1.29 -1.44 -0.85
C -2.40 -0.59 -1.36
O -2.29 0.69 -1.07
C -1.11 1.28 -0.51
O -1.02 2.46 -0.59
H 2.13 0.17 2.24
H 1.88 -1.08 1.02
H 3.07 0.22 0.77
H 1.20 1.89 0.45
H -1.72 -2.37 -0.50
H -0.69 -1.68 -1.74

Changing bonds at start, saddle and product (Å; atoms numbered as listed): C6–H15 1.07, 1.38, 2.06; C5–H15 2.12, 1.28, 1.10


OC(=S)OCS → C=S.O=C(O)S

10
reactant, positions in Å
O -1.34 -1.92 0.56
C -0.83 -0.84 -0.03
S -1.69 0.16 -1.00
O 0.44 -0.76 0.31
C 1.19 0.36 -0.19
S 0.99 1.85 0.78
H -2.27 -1.95 0.30
H 0.92 0.53 -1.22
H 2.22 0.05 -0.09
H -0.16 2.22 0.21

10
transition state, 28.1 kcal/mol above the reactant
O -1.48 -1.94 0.38
C -0.78 -0.85 0.08
S -1.66 0.48 -0.60
O 0.43 -0.91 0.31
C 1.46 0.60 -0.16
S 0.88 1.98 0.59
H -2.41 -1.75 0.21
H 1.22 0.44 -1.21
H 2.38 0.16 0.19
H -0.57 1.50 -0.15

10
product, 10.6 kcal/mol relative to the reactant
O -2.05 -2.15 -0.43
C -1.19 -1.13 -0.24
S -1.98 0.46 -0.26
O -0.03 -1.33 -0.07
C 2.19 1.03 0.29
S 1.29 2.36 0.37
H -2.95 -1.82 -0.54
H 1.75 0.05 0.13
H 3.27 1.08 0.39
H -0.84 1.14 -0.01

Changing bonds at start, saddle and product (Å; atoms numbered as listed): O4–C5 1.44, 1.89, 3.26; S6–H10 1.34, 1.70, 2.49; S3–H10 2.83, 1.56, 1.35


CCC(S)(Cl)[SiH](N)N → CC[C@](N)(S)[Si@H](N)Cl

19
reactant, positions in Å
C 0.12 0.90 -2.09
C 0.10 -0.56 -1.68
C 0.46 -0.83 -0.22
S 2.12 -0.23 0.11
Cl 0.38 -2.65 -0.01
Si -0.79 -0.20 1.07
N -0.88 1.48 1.29
N -0.23 -0.84 2.55
H 1.12 1.33 -2.00
H -0.19 1.00 -3.13
H -0.55 1.50 -1.48
H 0.78 -1.14 -2.31
H -0.90 -0.98 -1.85
H 2.08 -0.42 1.44
H -2.11 -0.62 0.57
H -0.06 2.03 1.52
H -1.56 2.03 0.81
H -0.03 -1.83 2.65
H -0.58 -0.45 3.41

19
transition state, 25.3 kcal/mol above the reactant
C 0.36 1.27 -2.20
C 0.13 -0.16 -1.70
C 0.48 -0.37 -0.27
S 2.07 -0.09 0.20
Cl -0.30 -2.98 0.47
Si -0.79 -0.82 1.04
N -0.98 0.97 1.11
N -0.08 -1.04 2.58
H 1.40 1.57 -2.08
H 0.10 1.34 -3.25
H -0.26 1.96 -1.63
H 0.74 -0.86 -2.28
H -0.91 -0.45 -1.84
H 1.89 -0.49 1.47
H -2.18 -1.04 0.60
H -0.29 1.63 1.45
H -1.81 1.43 0.78
H 0.07 -1.97 2.92
H -0.33 -0.39 3.31

19
product, -6.5 kcal/mol relative to the reactant
C 0.43 1.27 -2.17
C -0.14 0.05 -1.44
C 0.11 0.05 0.07
S 1.90 0.10 0.37
Cl -0.05 -3.21 0.24
Si -0.67 -1.40 0.97
N -0.55 1.17 0.79
N -0.21 -1.36 2.60
H 1.51 1.29 -2.11
H 0.15 1.24 -3.22
H 0.04 2.20 -1.75
H 0.28 -0.86 -1.86
H -1.22 0.01 -1.59
H 1.84 -0.33 1.63
H -2.12 -1.32 0.70
H 0.06 1.98 0.81
H -1.41 1.43 0.33
H -0.17 -2.21 3.14
H -0.49 -0.57 3.17

Bond lengths, start to saddle to product (Å; atoms in order): C3–Cl5 1.84, 2.83, 3.27; Si6–N7 1.70, 1.80, 2.58; C3–N7 3.07, 2.42, 1.48; Cl5–Si6 2.92, 2.29, 2.05